Calculated reaction energies (electronic energies, gas phase; reactants and products apart; ±0.7 kcal/mol)

reactant: C/[N:1]=C(\C(N)=O)[O:2][CH:3](C)[CH3:4]
product: C[CH:3]=[CH2:4].C[NH:1]C(C(N)=O)=[O:2]
bonds: broken O2–C3, C4–H5; formed N1–H5
reaction energy: -1.9 kcal/mol

reactant: C/N=C(/OC(C)C)C([NH2:1])=[O:2]
product: C/N=C(/OC(C)C)C(=[NH:1])[OH:2]
bonds: broken N1–H3; formed O2–H3
reaction energy: 13.6 kcal/mol

reactant: CC(C)O/C(=N/[CH3:1])C(N)=[O:2]
product: CC(C)O/C(N=[CH2:1])=C(\N)[OH:2]
bonds: broken C1–H3; formed O2–H3
reaction energy: 34.1 kcal/mol

reactant: C/[N:1]=C(\C(N)=O)[O:2][CH:3](C)C
product: C[N:1](C(C(N)=O)=[O:2])[CH:3](C)C
bonds: broken O2–C3; formed N1–C3
reaction energy: -16.9 kcal/mol

reactant: C/N=C(\C(N)=O)[O:1][CH:2](C)[CH3:3]
product: C/N=C(\C(N)=O)[OH:1].C[CH:2]=[CH2:3]
bonds: broken O1–C2, C3–H4; formed O1–H4
reaction energy: 18.5 kcal/mol

* * *

reactant: CCN(CC)[NH2:1].OC[C:2](C=S)=[S:3]
product: CCN(CC)[NH:1][S:3][CH:2](C=S)CO
bonds: broken N1–H4; formed N1–S3, H4–C2
reaction energy: -12.1 kcal/mol

reactant: CCN(N)C[CH3:1].OCC(=S)[CH:2]=[S:3]
product: CCN(N)C[CH2:1][CH:2](C(=S)CO)[SH:3]
bonds: broken C1–H4; formed C1–C2, H4–S3
reaction energy: -22.6 kcal/mol